Isomers by computed energy, kcal/mol (electronic energies, gas phase; best shapes found; from a machine-learned potential, ±0.6 kcal/mol)

| isomer | energy |
|---|---|
| CC/C=C\C=C(/C)Cl | 0 |
| C=C[C@@H]1CC[C@@]1(C)Cl | 5 |
| CC[C@H]1C=C[C@@]1(C)Cl | 9 |
| CC[C@H]1C[C@@H]2C[C@]12Cl | 17 |

| isomer | energy |
|---|---|
| C[SiH2]C1=CCC(C)(Br)C1 | 0 |
| C[SiH2]C#CCC(C)(C)Br | 19 |
| C[SiH2]C=C1CC(C)(Br)C1 | 21 |
| C[SiH2]C#CC(Br)C(C)C | 23 |